Lowest calculated barriers found (electronic energies, gas phase; relative to separate molecules; products apart, ions in contact; closed-shell steps only; from a machine-learned potential)

reaction, barrier, reaction energy (eV)
C1CC2(CN2)N1.CCCC1=CS1 -> CCC/C(=C\[S-])[NH+]1CCC12CN2 | 0.53 ± 0.04 | -1.14 ± 0.04
NC1=CCC1Br -> C=C/C(N)=C/Br | 1.40 ± 0.02 | -0.30 ± 0.02
NC1=CCC1Br -> NC1=CC1CBr | 2.83 ± 0.02 | 1.07 ± 0.02
NC1=CCC1Br -> Br.NC1=CC=C1 | 2.84 ± 0.09 | 2.54 ± 0.02
NC1=CCC1Br -> N=C1CCC1Br | 3.45 ± 0.02 | -0.11 ± 0.02
NC1=CCC1Br -> N=C=CCCBr | 4.17 ± 0.02 | 0.11 ± 0.02
CCC(C)(C)C1CCC1 -> C=CC(C)C(C)(C)CC | 3.43 ± 0.09 | -0.13 ± 0.02
CCC(C)(C)C1CCC1 -> C=C(CC)C(C)(C)CC | 3.45 ± 0.09 | -0.21 ± 0.02
O=C([O-])Cc1ccc(C(F)(F)F)cc1 -> O=C=O.[CH2-]c1ccc(C(F)(F)F)cc1 | 0.91 ± 0.04 | 0.87 ± 0.04
O=C([O-])Cc1ccc(C(F)(F)F)cc1 -> [O-]/C(O)=C\c1ccc(C(F)(F)F)cc1 | 1.84 ± 0.04 | 0.20 ± 0.04
O=C([O-])Cc1ccc(C(F)(F)F)cc1 -> [O-]/C(O)=C/c1ccc(C(F)(F)F)cc1 | 1.85 ± 0.04 | 0.29 ± 0.04
O=C([O-])Cc1ccc(C(F)(F)F)cc1 -> C=C([O-])Oc1ccc(C(F)(F)F)cc1 | 2.50 ± 0.04 | 1.26 ± 0.04
O=C([O-])Cc1ccc(C(F)(F)F)cc1 -> O=C([O-])/C=C1/C=CC(C(F)(F)F)=CC1 | 4.10 ± 0.04 | 1.17 ± 0.04